Calculated reactions (gas phase, no zero-point energy; relative to separate molecules; closed-shell steps only)

C[C@H]1C(=S)C(S)=N[C@:1]12C=C[O:2]2 → CC1C(=S)C(S)=N/[C:1]1=C/C=[O:2] (ring opening): broken C1–O2; barrier 92 ± 3 kJ/mol

C[C@H]1C(=S)C(S)=N[C@:1]12C=C[O:2]2 → CC1C(=S)C(S)=N/[C:1]1=C\C=[O:2] (ring opening): broken C1–O2; barrier 92 ± 3 kJ/mol

C[C@H]1C(=S)C([SH:1])=[N:2][C@]12C=CO2 → C[C@H]1C(=S)C(=[S:1])[NH:2][C@]12C=CO2 ([1,3] hydrogen shift): broken S1–H3; formed N2–H3; barrier 148 ± 3 kJ/mol

C[C@H]1C(=[S:1])C(S)=N[C@@:2]12OC=[CH:3]2 → CC1C2=C(S)N=[C:2]1OC=[CH:3][S:1]2 ([1,5] shift of a group): broken C2–C3; formed S1–C3; barrier 288 ± 3 kJ/mol

C[C@H]1C(=S)C(S)=N[C@:1]12[CH:2]=[CH:3][O:4]2 → CC1C(=S)C(S)=N[C:1]1=[O:4].[CH:2]#[CH:3] (retro-[2+2] cycloaddition): broken C1–C2, C3–O4; barrier 296 ± 3 kJ/mol

C/C=C/N(O)C(CC[NH2:3])[CH:2]=[CH2:1] → C/C=C/N(O)[C@H]1CC[NH:3][C@@H:2]1[CH3:1] (rearrangement): broken N3–H4; formed C1–H4, C2–N3; barrier 236 ± 3 kJ/mol

C/C=C/N(C(CCN)[CH:2]=[CH2:1])[OH:3] → C/C=C/N1[C@@H](CCN)[C@@H:2]([CH3:1])[O:3]1 (rearrangement): broken O3–H4; formed C1–H4, C2–O3; barrier 276 ± 3 kJ/mol

C[C@@H]1C[C@H:1]([CH2:2][F:3])C1 → CC1C[C:1](=[CH2:2])C1.[FH:3] (loss of hydrogen fluoride): broken C1–H4, C2–F3; formed F3–H4; barrier 272 ± 2 kJ/mol

C[C@@H:1]1[CH2:2][C@H:3](CF)[CH2:4]1 → C[CH:1]=[CH2:2].FC[CH:3]=[CH2:4] (retro-[2+2] cycloaddition): broken C1–C4, C2–C3; barrier 290 ± 9 kJ/mol

C[C@H]1C[C@@H:2]([CH2:3][F:4])[CH2:1]1 → C[C@H]1C[C@@H:2]([F:4])[CH2:3][CH2:1]1 (rearrangement): broken C1–C2, C3–F4; formed C1–C3, C2–F4; barrier 326 ± 2 kJ/mol

C[C@H]1[CH2:1][C@@H:2](CF)[CH2:3]1 → CC([CH3:1])/[CH:3]=[CH:2]/CF (rearrangement): broken C1–C2, C3–H4; formed C1–H4; barrier 333 ± 9 kJ/mol

O[C@@]12C[C@@H](OO1)[O:3][C@@H:2]2[NH2:1] → O[C@@]1([CH:2]=[NH:1])C[C@H]([OH:3])OO1 (rearrangement): broken N1–H4, C2–O3; formed O3–H4; barrier 202 ± 3 kJ/mol

N[C@H]1O[C@H]2C[C@:1]1([OH:2])[O:3]O2 → N[C@H]1O[C@H](O[OH:3])C[C:1]1=[O:2] (rearrangement): broken C1–O3, O2–H4; formed O3–H4; barrier 219 ± 3 kJ/mol

N[C@H:1]1O[C@H]2C[C@:2]1(O)[O:3]O2 → N[C:1]1=[C:2](O)CC(O[OH:3])O1 (rearrangement): broken C1–H4, C2–O3; formed O3–H4; barrier 256 ± 3 kJ/mol

N[C@H]1O[C@@H]2OO[C@@:2]1([OH:3])[CH2:1]2 → N[C@H]1O[C@@H]([CH3:1])OO[C:2]1=[O:3] (rearrangement): broken C1–C2, O3–H4; formed C1–H4; barrier 328 ± 3 kJ/mol

C/C=C1/C[C:2]1=[NH:3].NO[C@H]1N[C@@H]1[OH:1] → C/C=C1/C[C@@:2]1([O:1][C@H]1N[C@@H]1ON)[NH2:3] (addition): broken O1–H4; formed O1–C2, H4–N3; barrier 150 ± 4 kJ/mol

C/[CH:2]=[C:3]1/CC1=N.NO[C@H]1N[C@@H]1[OH:1] → C[CH2:2][C@@:3]1([O:1][C@H]2N[C@@H]2ON)CC1=N (addition): broken O1–H4; formed O1–C3, H4–C2; barrier 227 ± 4 kJ/mol

C/[CH:2]=C1/CC1=[NH:3].NO[C@H]1N[C@@H:1]1O → C[CH2:2]C1=C([NH:3][C@:1]2(O)N[C@@H]2ON)C1 (addition): broken C1–H4; formed C1–N3, H4–C2; barrier 244 ± 4 kJ/mol

COC[C@H]1S[S:1][C@H:2]1[OH:3] → COCC(S[SH:1])[CH:2]=[O:3] (rearrangement): broken S1–C2, O3–H4; formed S1–H4; barrier 165 ± 2 kJ/mol

COC[C@H]1[S:1][S:2][C@H:3]1O → COCC1[S:1](=[S:2])[CH:3]1O ([1,2] shift of a group): broken S2–C3; formed S1–C3; barrier 187 ± 9 kJ/mol

COC[C@H:1]1[S:2][S:3][C@H:4]1O → COC[CH:1]=[S:2].O[CH:4]=[S:3] (retro-[2+2] cycloaddition): broken C1–C4, S2–S3; barrier 257 ± 9 kJ/mol

C[O:1][CH2:2][C@@H:3]1[C@H](O)S[S:4]1 → C[O:1][C@@H:3]1[C@H](O)S[S:4][CH2:2]1 (rearrangement): broken O1–C2, C3–S4; formed O1–C3, C2–S4; barrier 279 ± 2 kJ/mol

COC[C@H:1]1SS[C@H:2]1[OH:3] → COC[CH2:1]SS[CH:2]=[O:3] (rearrangement): broken C1–C2, O3–H4; formed C1–H4; barrier 372 ± 2 kJ/mol